Calculated relative energies of isomers, kcal/mol (gas phase, electronic energies; best shapes found; machine-learned potential, ±0.7 kcal/mol)

C=C1CC2COC=[N+]2[C-]=C1N  0
C#CCC1COCN1C#CN  25
C#CCC1COCN1[C]C=N  33

---

C=C1CC(SC=O)SS1  0
O[C@H]1C=C2C[C@@H](SS2)S1  17
C=C(/C=C/O)SSC=S  21
O[C@@H]1S[C@H]1C(=S)CC=S  28